Easiest reactions found, calculated (gas phase, electronic energies; reactants and products apart; closed-shell steps only; from a machine-learned potential)

**C/[SiH]=[BH-]\C#[NH+].CSCOCCl**
  C[SiH]([BH2-]C#[NH+])CSCOCCl   barrier 129 ± 3 kJ/mol; energy change -168 ± 3 kJ/mol
**CBC(C)NCF**
  C=[NH+]C(C)[BH-](C)F   barrier 8 ± 2 kJ/mol; energy change -51 ± 2 kJ/mol
  C=NC(C)BC.F   barrier 184 ± 2 kJ/mol; energy change 59 ± 2 kJ/mol
  C[BH2-]/[N+](=C/C)CF   barrier 205 ± 2 kJ/mol; energy change 8 ± 2 kJ/mol
  C[BH-]1CC1[NH2+]CF   barrier 290 ± 2 kJ/mol; energy change 153 ± 2 kJ/mol
  CBC(F)NCC   barrier 331 ± 2 kJ/mol; energy change 13 ± 2 kJ/mol
**C=C=C(Br)C#N.CC(=N)C(Cl)Cl**
  C=C(NC/C=C(/Br)C#N)C(Cl)Cl   barrier 150 ± 4 kJ/mol; energy change -122 ± 4 kJ/mol
  C=C=C(Br)C(=N)NC(=C)C(Cl)Cl   barrier 168 ± 4 kJ/mol; energy change -60 ± 4 kJ/mol
**CCCC#COCC(S)NC**
  CCCC#COCC([S-])[NH2+]C   barrier 117 ± 3 kJ/mol; energy change 62 ± 3 kJ/mol
  C=C.C=C=COCC(S)NC   barrier 242 ± 3 kJ/mol; energy change 93 ± 3 kJ/mol
  CCC/C=C1/OCC(S)N1C   barrier 273 ± 9 kJ/mol; energy change -164 ± 3 kJ/mol
**CC(C)(O)C=C=CSN**
  C#CCSN.CC(C)=O   barrier 191 ± 3 kJ/mol; energy change 65 ± 3 kJ/mol
  C#CCC(C)(C)O.N=S   barrier 195 ± 3 kJ/mol; energy change 172 ± 9 kJ/mol
  CC(C)(O)C#CC=S.N   barrier 224 ± 3 kJ/mol; energy change 54 ± 3 kJ/mol
  C#CCSN.C=C(C)O   barrier 273 ± 3 kJ/mol; energy change 111 ± 3 kJ/mol
  C=C(C)C=C=CSN.O   barrier 299 ± 3 kJ/mol; energy change 60 ± 3 kJ/mol
  C=C=CSN.CC(C)=O   barrier 344 ± 3 kJ/mol; energy change 54 ± 3 kJ/mol
  C.CC(=O)C=C=CSN   barrier 380 ± 3 kJ/mol; energy change 35 ± 3 kJ/mol
**C/C=C(/CCCC)OC**
  C=C(CC)OC.C=CC   barrier 242 ± 2 kJ/mol; energy change 84 ± 2 kJ/mol
  CCCCC(=O)C(C)C   barrier 319 ± 2 kJ/mol; energy change -103 ± 2 kJ/mol
  C/C=C/CCCC.C=O   barrier 335 ± 8 kJ/mol; energy change 52 ± 2 kJ/mol
  C/C=C(/CC)OC.C=C   barrier 406 ± 9 kJ/mol; energy change 107 ± 2 kJ/mol
**CC(F)(F)CSCO**
  C=O.CC(F)(F)CS   barrier 226 ± 2 kJ/mol; energy change 85 ± 2 kJ/mol
  C/C(F)=C/SCO.F   barrier 257 ± 2 kJ/mol; energy change 94 ± 2 kJ/mol
  CC1(F)CSCO1.F   barrier 270 ± 3 kJ/mol; energy change 13 ± 2 kJ/mol
  C/C(F)=C\SCO.F   barrier 277 ± 2 kJ/mol; energy change 94 ± 2 kJ/mol
  C=C(F)CSCO.F   barrier 292 ± 2 kJ/mol; energy change 103 ± 2 kJ/mol
  C=S.CC(F)(F)CO   barrier 345 ± 2 kJ/mol; energy change 112 ± 2 kJ/mol
  CC(F)(F)CSC=O.[H][H]   barrier 375 ± 2 kJ/mol; energy change 76 ± 2 kJ/mol
**C=C1O[C@@](C)(NN)C[C@H]1O**
  C=C(O)C(O)C/C(C)=N\N   barrier 208 ± 3 kJ/mol; energy change 4 ± 3 kJ/mol
  CC(=O)C(O)C/C(C)=N\N   barrier 214 ± 3 kJ/mol; energy change -38 ± 3 kJ/mol
  C[C@@]12NN[C@@](C)(C[C@H]1O)O2   barrier 249 ± 3 kJ/mol; energy change -55 ± 3 kJ/mol
  C=C(C=O)OC(C)(C)NN   barrier 387 ± 3 kJ/mol; energy change 45 ± 3 kJ/mol